Easiest reactions found, calculated (gas phase, no zero-point energy; products apart; ±0.4 kcal/mol)

reactant: C=CCC(C=O)C(=C)C
product: C=CCC/C(C)=C\C=O
barrier: 32.8 kcal/mol
reaction energy: -3.0 kcal/mol

reactant: C=CCC(C=O)C(=C)C
product: C=CCC/C(C)=C/C=O
barrier: 33.7 kcal/mol
reaction energy: -2.8 kcal/mol

reactant: C=CCC(C=O)C(=C)C
product: C=C1CCCCC1C=O
barrier: 45.4 kcal/mol
reaction energy: -21.4 kcal/mol

reactant: C=CCC(C=O)C(=C)C
product: CC1=C(C=O)CCCC1
barrier: 62.7 kcal/mol
reaction energy: -27.2 kcal/mol

reactant: C=CCC(C=O)C(=C)C
product: C=CCC1=C(C)COC1
barrier: 66.4 kcal/mol
reaction energy: 0.4 kcal/mol

reactant: C=CCC(C=O)C(=C)C
product: C=C(C)C=C=O.C=CC
barrier: 71.5 kcal/mol
reaction energy: 18.0 kcal/mol